Calculated reactions (electronic energies, gas phase; relative to separate molecules; closed-shell steps only; from a machine-learned potential)

Reactions of CC[C@@H]1C[C@H]1S.N#CC(Br)Br

| product | barrier (kcal/mol) | kind |
|---|---|---|
| CC[C@@H]1C[C@H]1SC(=N)C(Br)Br | 47.1 ± 0.8 | addition |

Reactions of C=CSB(C)C

| product | barrier (kcal/mol) | kind |
|---|---|---|
| CB(C)CC=S | 26.8 ± 0.4 | [1,3] shift of a group |
| C.CB1C=CS1 | 59.4 ± 0.5 | loss of methane |
| CCC1SB1C | 59.6 ± 0.4 |  |
| CB1CC(C)S1 | 62.2 ± 0.4 |  |

Reactions of C=C(CC)[C@@]1(C)C[C@]1(C)OC

| product | barrier (kcal/mol) | kind |
|---|---|---|
| C=C(C/C(C)=C(/C)CC)OC | 54.3 ± 0.5 |  |
| C=C(CC)C(C)=C(C)C.C=O | 72.8 ± 0.5 | loss of formaldehyde |

Reactions of C/N=C\C(=S)OC(F)=C=NN

| product | barrier (kcal/mol) | kind |
|---|---|---|
| CN(C=C=S)/C(=N/N)C(=O)F | 34.1 ± 0.8 | [3,3] sigmatropic shift |

Reactions of C=C(NC)NC.FPC1CC1

| product | barrier (kcal/mol) | kind |
|---|---|---|
| CNC(C)(NC)P(F)C1CC1 | 40.8 ± 0.8 | addition |
| C1CC1.C=C(NC)N(C)PF | 69.0 ± 0.8 |  |

Reactions of Cc1ccc(C2=C[CH+]C=CC2CO)cc1

| product | barrier (kcal/mol) | kind |
|---|---|---|
| Cc1ccc([C+]2C=CC[C@@H]3OC[C@H]23)cc1 | 56.5 ± 0.6 |  |

Reactions of C/N=C1\N=C=C(C)C1C

| product | barrier (kcal/mol) | kind |
|---|---|---|
| CNC1=C(C)C(C)=C=N1 | 64.3 ± 2.1 | [1,3] hydrogen shift |
| C=N[C@@]12N=C[C@]1(C)[C@@H]2C | 67.8 ± 2.1 |  |

Reactions of C=N[C@@](C)(F)[C@H]1CO1

| product | barrier (kcal/mol) | kind |
|---|---|---|
| C=COC/N=C(/C)F | 57.8 ± 0.6 |  |
| C/C(F)=N\CCC=O | 60.9 ± 0.6 |  |
| C/C(F)=N/CCC=O | 63.0 ± 2.1 |  |

Reactions of C=C1[C@@]2(Cl)C=N[C@]1(C)OC2=O

| product | barrier (kcal/mol) | kind |
|---|---|---|
| C=C1C(Cl)=CN=C1C.O=C=O | 21.3 ± 0.8 | retro-[4+2] cycloaddition |
| C#N.C=C(C(C)=O)C(Cl)=C=O | 46.2 ± 0.8 | loss of hydrogen cyanide |
| C#CC1(C)N=CC(Cl)=C(O)O1 | 87.1 ± 0.8 |  |

Reactions of NOC1(SN)CC=CO1

| product | barrier (kcal/mol) | kind |
|---|---|---|
| NO[C@@]1(SN)C[C@H]1C=O | 43.1 ± 0.6 | [1,3] shift of a group |
| NO.NSc1ccco1 | 60.4 ± 0.6 |  |
| NS[C@@]12CC[C@@H](NO1)O2 | 62.8 ± 0.7 |  |
| NO[C@@]12C[C@@H](CO1)NS2 | 67.2 ± 2.1 |  |
| NO/C(=C\CC=O)SN | 71.2 ± 0.6 |  |

Reactions of O=C1CC(O)NS1

| product | barrier (kcal/mol) | kind |
|---|---|---|
| NSC(=O)CC=O | 43.4 ± 0.5 |  |
| C=C(O)SNC=O | 55.6 ± 0.5 |  |
| O.O=C1CC=NS1 | 55.9 ± 0.5 | loss of water |
| C=C=O.O/C=[NH+]/[S-] | 57.2 ± 0.5 | retro-[3+2] cycloaddition |
| O=C1CC(NS)O1 | 62.6 ± 0.5 |  |
| O=C=CC(O)NS | 66.7 ± 0.5 |  |
| OC1=CC(O)NS1 | 79.3 ± 0.5 | [1,3] hydrogen shift |

Reactions of C=NCC#CF.C=NCNN=S

| product | barrier (kcal/mol) | kind |
|---|---|---|
| FC#C/C=N/CCNCNN=S | 29.7 ± 0.8 | addition |
| CN(C/N=C\C#CF)CNN=S | 36.7 ± 0.8 | addition |